Calculated reactions, lowest barriers found (gas phase, no zero-point energy; products apart; closed-shell steps only; machine-learned potential)

reaction, barrier, reaction energy (kJ/mol)
COC(O)OC(=N)C=O >> COC=O.NC(=O)C=O  135 ± 3  -65 ± 3
COC(O)OC(=N)C=O >> CO.N=C(C=O)OC=O  195 ± 3  46 ± 3
COC(O)OC(=N)C=O >> COC=O.N#CC=O.O  203 ± 3  56 ± 3
COC(O)OC(=N)C=O >> COC(O)O[C]N.[C-]#[O+]  268 ± 3  103 ± 3
COC(O)OC(=N)C=O >> COC(O)O.N#CC=O  286 ± 3  63 ± 3
CC(C)=CC=C=NC1CCC1 >> C1=CCC1.CC(C)=CCC#N  185 ± 3  18 ± 3
CC(C)=CC=C=NC1CCC1 >> CC/C=C/N=C=CC=C(C)C  316 ± 9  -23 ± 3
C=C=N[SiH2]C(C)(O)Cl >> CC#N.CC(=O)[SiH2]Cl  73 ± 2  -95 ± 2
C=C=N[SiH2]C(C)(O)Cl >> C=C=N[Si@H](Cl)[C@H](C)O  95 ± 2  -141 ± 2
C=C=N[SiH2]C(C)(O)Cl >> C=C=N[SiH2]C(=C)O.Cl  170 ± 2  79 ± 2
C=C=N[SiH2]C(C)(O)Cl >> C=C=N/[SiH]=C(/C)O.Cl  204 ± 3  167 ± 2
C=C=N[SiH2]C(C)(O)Cl >> C=CN=[SiH2].CC(=O)Cl  259 ± 2  129 ± 2
C=C=N[SiH2]C(C)(O)Cl >> C=C1N[SiH2]C(C)(Cl)O1  264 ± 2  -54 ± 2
C=C=N[SiH2]C(C)(O)Cl >> C=C=N[SiH2]C(O)CCl  285 ± 2  24 ± 2
C/C=C/C(C)(Cl)Cl >> C=C(Cl)/C=C/C.Cl  200 ± 2  58 ± 2
C/C=C/C(C)(Cl)Cl >> CCC1CC1(Cl)Cl  350 ± 9  48 ± 2
COC(Cl)CC#C[SiH3] >> CO/C=C/C#C[SiH3].Cl  174 ± 2  63 ± 2
COC(Cl)CC#C[SiH3] >> CO/C=C\C#C[SiH3].Cl  178 ± 2  72 ± 2
COC(Cl)CC#C[SiH3] >> CCl.O=CCC#C[SiH3]  316 ± 2  38 ± 2
COC(Cl)CC#C[SiH3] >> [SiH3]C1=CCOC(Cl)C1  365 ± 2  -105 ± 2
C#COPC(=C=O)C1CO1 >> C#COP/C(C=O)=C/C=O  181 ± 3  -61 ± 3
C#COPC(=C=O)C1CO1 >> C#CO/P=C(\C=O)C1CO1  195 ± 3  5 ± 3
C#COPC(=C=O)C1CO1 >> C#COP1=C(O)C=1C1CO1  314 ± 3  62 ± 3
C#CC1=NSB2CC21 >> C#CC1=CCB2SN21  102 ± 2  -48 ± 2
C#CC1=NSB2CC21 >> C#CC1=NSBC1=C  213 ± 2  -140 ± 2
CCCC1(C)CN1C >> CC/C=C(\C)CNC  273 ± 2  -37 ± 2
CCCC1(C)CN1C >> C=NCC(C)CCC  278 ± 9  -53 ± 2
CCCC1(C)CN1C >> C=NC(C)(C)CCC  288 ± 9  -63 ± 2
CCCC1(C)CN1C >> CCCC/C(C)=N/C  316 ± 9  -73 ± 2
CCCC1(C)CN1C >> C=C(CCC)CNC  339 ± 3  -31 ± 2